Calculated relative energies of isomers, kcal/mol (gas phase, no zero-point energy; best shapes found; from a machine-learned potential, ±0.6 kcal/mol)

C#C/C=C/C(N)=P/C  0.0
C#CC1C=C(N)P1C  2.5
C#C/C=C/C(N)=P\C  2.8
C=C1[C@H]2C(=N)P(C)[C@@H]12  4.5
C=C=C/C=C(/N)P=C  6.3
C#CC(C=C=N)PC  16.7
C#C/C=C/C(N)P=C  16.7